Computed barriers and reaction energies (gas phase, no zero-point energy; reactants and products apart)

CCC(C1=C([OH:2])NC1)=[CH2:1] → CC/C(=C1\CNC1=[O:2])[CH3:1] ([1,5] hydrogen shift): broken O2–H3; formed C1–H3; activation energy 90 ± 3 kJ/mol, reaction energy -116 ± 3 kJ/mol

C=C(CC)C1=C(O)[NH:1][CH2:2]1 → C=C(CC)C(C(O)=[NH:1])=[CH2:2] (ring opening): broken N1–C2; activation energy 118 ± 3 kJ/mol, reaction energy -96 ± 3 kJ/mol

C=C(CC)C1=[C:1]([OH:2])[NH:3]C1 → C=C(CC)C(C[NH2:3])=[C:1]=[O:2] (rearrangement): broken C1–N3, O2–H4; formed N3–H4; activation energy 214 ± 3 kJ/mol, reaction energy -52 ± 3 kJ/mol

C=C(CC)[C:1]1=C([OH:2])NC1 → C=C(CC)[CH:1]1CNC1=[O:2] ([1,3] hydrogen shift): broken O2–H3; formed C1–H3; activation energy 246 ± 3 kJ/mol, reaction energy -108 ± 3 kJ/mol

* * *

C[C@@H](O)[C@@:1](Cl)([NH2:2])[Br:3] → CC(O)[C:1](Cl)=[NH:2].[BrH:3] (loss of hydrogen bromide): broken C1–Br3, N2–H4; formed Br3–H4; activation energy 126 ± 2 kJ/mol, reaction energy 52 ± 2 kJ/mol

C[C@@H:1](O)[C@@:2](N)(Br)[Cl:3] → C/[C:1](O)=[C:2](/N)Br.[ClH:3] (loss of hydrogen chloride): broken C1–H4, C2–Cl3; formed Cl3–H4; activation energy 152 ± 2 kJ/mol, reaction energy 57 ± 2 kJ/mol

C[C@@H](O)[C@:1](Br)([NH2:2])[Cl:3] → CC(O)[C:1](Br)=[NH:2].[ClH:3] (loss of hydrogen chloride): broken C1–Cl3, N2–H4; formed Cl3–H4; activation energy 156 ± 2 kJ/mol, reaction energy 47 ± 2 kJ/mol

N[C@:3](Cl)([C@H:2](O)[CH3:1])[Br:4] → N[C@:3](Cl)([CH3:1])[C@@H:2](O)[Br:4] (rearrangement): broken C1–C2, C3–Br4; formed C1–C3, C2–Br4; activation energy 241 ± 2 kJ/mol, reaction energy -22 ± 2 kJ/mol

* * *

CCCC=[C:2]=S.N#CO/C=[CH:1]/N → CCC/C=[C:2](\[S-])[CH:1](N)/C=[O+]\C#N (addition): formed C1–C2; activation energy 123 ± 9 kJ/mol, reaction energy 89 ± 9 kJ/mol

CC[CH2:3]C=[C:4]=S.N#CO/[CH:1]=[CH:2]/N → CC/[CH:3]=C\[C:4](=S)[CH:2](N)[CH2:1]OC#N (addition): broken C3–H5; formed C1–H5, C2–C4; activation energy 169 ± 4 kJ/mol, reaction energy -122 ± 4 kJ/mol

CC[CH2:3]C=[C:4]=S.N/C=C/O[C:2]#[N:1] → CC/[CH:3]=C/[C:4](=S)/[N:1]=[CH:2]/O/C=C/N (addition): broken C3–H5; formed N1–C4, C2–H5; activation energy 178 ± 4 kJ/mol, reaction energy -147 ± 4 kJ/mol